Calculated reactions, lowest barriers found (electronic energies, gas phase; products apart; closed-shell steps only; machine-learned potential)

**CCCOC(=N)C#N**

| product | reaction energy (kJ/mol) | barrier (kJ/mol) | kind |
|---|---|---|---|
| C=CC.N#CC(N)=O | +21 ± 2 | 200 ± 2 | loss of propene |
| CCCNC(=O)C#N | -66 ± 2 | 229 ± 2 | [1,3] shift of a group |
| C=CC.N#CC(=N)O | +70 ± 2 | 271 ± 2 | loss of propene |
| CCCO.N#CC#N | +80 ± 2 | 286 ± 2 |  |
| N#CC1(N)CCCO1 | -29 ± 2 | 326 ± 9 |  |
| CCC=O.N=C=C=N | +250 ± 2 | 333 ± 2 |  |
| CCC1N[C]C(=N)O1 | +118 ± 2 | 353 ± 2 |  |
| CCC1OC(=N)C1=N | +46 ± 2 | 370 ± 9 |  |
| CCCOC1=NC1=N | +171 ± 2 | 403 ± 2 |  |

**CCC(=O)/C(O)=C(\C)Br**

| product | reaction energy (kJ/mol) | barrier (kJ/mol) | kind |
|---|---|---|---|
| Br.C=C=C(O)C(=O)CC | +134 ± 3 | 268 ± 3 | loss of hydrogen bromide |
| Br.CCC(=O)C(C)=C=O | +35 ± 3 | 282 ± 3 | loss of hydrogen bromide |
| CCC(=O)[C@]1(O)C[C@H]1Br | +52 ± 3 | 310 ± 9 |  |
| C=C.CC(Br)C(O)=C=O | +185 ± 3 | 311 ± 3 | loss of ethylene |

**C=C/C(C)=N\C1CC=N1**

| product | reaction energy (kJ/mol) | barrier (kJ/mol) | kind |
|---|---|---|---|
| C=C/N=C/N=C(/C)C=C | -48 ± 3 | 112 ± 3 | ring opening |
| C/C=C(C)\N=C1\CC=N1 | -20 ± 3 | 141 ± 3 | [1,5] hydrogen shift |
| C#N.C=C/N=C(/C)C=C | -1 ± 3 | 237 ± 3 | retro-[2+2] cycloaddition |

**CCC#CC(N)Cl**

| product | reaction energy (kJ/mol) | barrier (kJ/mol) | kind |
|---|---|---|---|
| CCC#CC=N.Cl | +58 ± 2 | 95 ± 2 | loss of hydrogen chloride |
| CC=C=[C-]C([NH3+])Cl | +255 ± 2 | 274 ± 2 | [1,5] hydrogen shift |
| C#CCC.N[C]Cl | +203 ± 2 | 348 ± 2 |  |
| C#CCC.N=CCl | +84 ± 2 | 393 ± 2 |  |